Substituent effects on [R]COCOC with hydrogen sulfide, computed (gas phase, no zero-point energy; reactants and products apart; closed-shell steps only; lowest routes found; from a machine-learned potential, ±0.03 eV)

R = bromo: COCOCBr.S → COCO.SCBr

| R | barrier (eV) | reaction energy (eV) |
|---|---|---|
| methoxy | 2.26 | -0.01 |
| methylsulfinyl | 3.15 | -0.27 |
| bromo | 3.10 | -0.16 |
| difluoromethyl | 3.23 | -0.36 |
| aminomethyl | 3.01 | -0.23 |